Calculated relative energies of isomers, kcal/mol (electronic energies, gas phase; best shapes found)

| isomer | energy |
|---|---|
| C=N/C(N=N)=C(F)/C=C/CC | 0.0 |
| C=N/C(=N/N)C(F)=C=CCC | 11.9 ± 0.8 |
| CCC(C#CF)CN=C=NN | 31.5 ± 0.8 |

---

| isomer | energy |
|---|---|
| C/C=N/N=C/C=C=C=C=O | 0.0 |
| CC1N=NC=CC2=C1C2=O | 7.9 ± 0.7 |
| C[C@@H]1N=N[C@@H]2C=C2C1=C=O | 25.0 ± 0.7 |

---

| isomer | energy |
|---|---|
| CC(=S)C=C=O | 0.0 |
| C=C(S)C=C=O | 9.7 ± 0.4 |
| CC(S)=C=C=O | 18.0 ± 0.4 |
| CC(=S)C#CO | 35.5 ± 0.4 |

---

| isomer | energy |
|---|---|
| N=C=CC1NCCO1 | 0.0 |
| NC=C=CNCC=O | 7.1 ± 0.6 |
| NC1=C=CNCCO1 | 10.6 ± 0.6 |
| N=C=C=CNCCO | 13.5 ± 0.6 |
| NC#C/C=N\CCO | 13.6 ± 0.6 |
| NC#CC1NCCO1 | 13.8 ± 0.6 |
| NC#C/C=N/CCO | 14.4 ± 0.6 |

---

| isomer | energy |
|---|---|
| CCC1=C(F)CNC1=O | 0.0 |
| CCC1=C(F)CN=C1O | 11.6 ± 0.6 |
| CCc1c(F)c[nH]c1O | 15.4 ± 0.7 |
| CC/C=C(\F)CN=C=O | 15.9 ± 0.6 |
| CCC(=C=O)C(F)C=N | 36.4 ± 0.6 |
| CCC1=C([O-])[NH2+]C=C1F | 39.3 ± 0.6 |

---

| isomer | energy |
|---|---|
| C=CC(C)=O | 0.0 |
| C/C=C\C=O | 4.6 ± 0.2 |
| C=CCC=O | 8.5 ± 0.2 |
| C=CC1CO1 | 29.4 ± 0.2 |
| C=C=CCO | 30.1 ± 0.2 |
| C/C=C1\CO1 | 35.8 ± 0.2 |
| C=C[CH-][O+]=C | 67.0 ± 2.0 |